Computed reactions, easiest found (electronic energies, gas phase; products apart, ions in contact; closed-shell steps only)

# C=C(CC)[C@@H](C)[C@H](O)C(C)C
* CC[C@H]1CO[C@H](C(C)C)[C@@H]1C, barrier 79.0 ± 0.5 kcal/mol   energy change -9.5 ± 0.5 kcal/mol

# CCC(N)N(C)OC
* C=NC(N)CC.CO, barrier 58.8 ± 0.6 kcal/mol   energy change -13.9 ± 0.6 kcal/mol  (loss of methanol)
* CC/C(N)=N/C.CO, barrier 59.9 ± 0.6 kcal/mol   energy change -27.8 ± 0.6 kcal/mol  (loss of methanol)

# CC(C)OC=S
* C=CC.O=CS, barrier 45.0 ± 0.4 kcal/mol   energy change +18.5 ± 0.4 kcal/mol  (loss of propene)
* CC(C)SC=O, barrier 46.1 ± 0.4 kcal/mol   energy change -8.8 ± 0.4 kcal/mol  ([1,3] shift of a group)
* CCC.O=C=S, barrier 70.3 ± 2.1 kcal/mol   energy change -18.4 ± 0.4 kcal/mol
* C[C@@H]1C[C@H](S)O1, barrier 85.8 ± 0.4 kcal/mol   energy change +14.8 ± 0.4 kcal/mol
* CC=O.CC=S, barrier 90.4 ± 0.4 kcal/mol   energy change +20.5 ± 0.4 kcal/mol  (loss of acetaldehyde)

# C[C@@](O)(CF)[C@@H](N)CF
* C=C(N)C(C)(O)CF.F, barrier 67.7 ± 0.6 kcal/mol   energy change +9.7 ± 0.6 kcal/mol  (loss of hydrogen fluoride)
* C/C(CF)=C(/N)CF.O, barrier 72.2 ± 0.6 kcal/mol   energy change +13.4 ± 0.6 kcal/mol  (loss of water)
* CC(O)(/C=C\F)CF.N, barrier 73.3 ± 0.6 kcal/mol   energy change +18.2 ± 0.6 kcal/mol  (loss of ammonia)
* C/C(=C\F)C(N)CF.O, barrier 75.0 ± 0.6 kcal/mol   energy change +15.7 ± 0.6 kcal/mol  (loss of water)
* C.NC(CF)C(=O)CF, barrier 88.2 ± 0.7 kcal/mol   energy change +14.5 ± 0.6 kcal/mol  (loss of methane)
* CC(=O)CF.NCCF, barrier 90.3 ± 0.7 kcal/mol   energy change +15.9 ± 0.6 kcal/mol
* C[C@@](O)(CF)C[C@H](N)F, barrier 116.7 ± 0.6 kcal/mol   energy change -8.0 ± 0.6 kcal/mol

# CS[B-](O)(O)/C=C/[N+](=O)[O-]
* CS[B-]1(O)OC1/C=[N+](/[O-])O, barrier 46.8 ± 0.7 kcal/mol   energy change +27.9 ± 0.8 kcal/mol
* C#C.CSB(O)O.O=N[O-], barrier 47.4 ± 0.8 kcal/mol   energy change +14.2 ± 0.7 kcal/mol
* CS/C=C\B(O)O.O=N[O-], barrier 49.7 ± 0.7 kcal/mol   energy change +1.2 ± 0.7 kcal/mol

# C=C1C=C(N)CCC1
* CC1=CC(N)=CCC1, barrier 71.9 ± 0.6 kcal/mol   energy change +2.3 ± 0.6 kcal/mol  ([1,5] hydrogen shift)
* NC12C=C(CCC1)C2, barrier 75.1 ± 0.6 kcal/mol   energy change +58.8 ± 0.6 kcal/mol  (ring closure (ring of 4))
* C=C1[CH-]C([NH3+])=CCC1, barrier 79.1 ± 0.6 kcal/mol   energy change +63.7 ± 0.6 kcal/mol  ([1,3] hydrogen shift)

# CB1CCC=CC1(C)C
* C=C/C=C\C(C)(C)BC, barrier 34.5 ± 0.6 kcal/mol   energy change +28.0 ± 0.6 kcal/mol
* C.CB1CC=CC=C1C, barrier 60.9 ± 0.7 kcal/mol   energy change +6.1 ± 0.6 kcal/mol  (loss of methane)

# CC(N)(Cl)C(=O)O
* CC(=N)C(=O)O.Cl, barrier 28.9 ± 0.5 kcal/mol   energy change +14.9 ± 0.5 kcal/mol  (loss of hydrogen chloride)